Computed reactions and barriers (gas phase, electronic energies; products apart; from a machine-learned potential, ±2 kJ/mol)

reactant: CC[C:1](N)([F:2])[SH:3]
product: CC[C:1](N)=[S:3].[FH:2]
bonds: broken C1-F2, S3-H4; formed F2-H4
barrier: 125 kJ/mol
reaction energy: +2 kJ/mol

reactant: CCC(F)([NH2:1])[SH:2]
product: CCC(F)([NH3+:1])[S-:2]
bonds: broken S2-H3; formed N1-H3
barrier: 142 kJ/mol
reaction energy: +95 kJ/mol

reactant: CC[C:1](S)([NH2:2])[F:3]
product: CC[C:1](S)=[NH:2].[FH:3]
bonds: broken C1-F3, N2-H4; formed F3-H4
barrier: 183 kJ/mol
reaction energy: +47 kJ/mol

reactant: CC[C:1](F)([NH2:2])[SH:3]
product: CC[C:1](F)=[NH:2].[SH2:3]
bonds: broken C1-S3, N2-H4; formed S3-H4
barrier: 199 kJ/mol
reaction energy: +52 kJ/mol

reactant: CC/N=[C:1](/N=[C:3]=S)[F:2]
product: CCN=[C:1]=N[C:3](=S)[F:2]
bonds: broken C1-F2; formed F2-C3
barrier: 164 kJ/mol
reaction energy: +40 kJ/mol

reactant: C[CH2:1]/N=[C:2](\F)N=[C:3]=[S:4]
product: C/[CH:1]=N/[C:2]1(F)N=[C:3]1[SH:4]
bonds: broken C1-H5; formed C2-C3, S4-H5
barrier: 310 kJ/mol
reaction energy: +145 kJ/mol

reactant: F/C(N=C=S)=[N:3]\[CH2:2][CH3:1]
product: FC(N=C=S)=[NH:3].[CH2:1]=[CH2:2]
bonds: broken C1-H4, C2-N3; formed N3-H4
barrier: 316 kJ/mol
reaction energy: +89 kJ/mol

reactant: F/C(N=[C:3]=S)=[N:2]\C[CH3:1]
product: F/C(=N/[CH:3]=S)[N:2]1C[CH2:1]1
bonds: broken C1-H4; formed C1-N2, C3-H4
barrier: 366 kJ/mol
reaction energy: +132 kJ/mol

reactant: C[CH:1](/C=[CH:2]/CS)[O:3]/N=[CH:4]/N
product: C/[CH:1]=C\[C@@H:2](CS)[C@@H:4](N)N=[O:3]
bonds: broken C1-O3; formed C2-C4
barrier: 192 kJ/mol
reaction energy: +50 kJ/mol

reactant: CCC/C([OH:1])=[CH:2]/S[CH:3]=[NH:4]
product: CCCC(=[O:1])[C@H:2]1S[C@H:3]1[NH2:4]
bonds: broken O1-H5; formed C2-C3, N4-H5
barrier: 98 kJ/mol
reaction energy: -15 kJ/mol

reactant: CCC/[C:1](O)=C/[S:2][CH:3]=[NH:4]
product: CCC[CH:1](O)C=[S:2].[CH:3]#[N:4]
bonds: broken S2-C3, N4-H5; formed C1-H5
barrier: 182 kJ/mol
reaction energy: +80 kJ/mol

reactant: CCC/C(=C/[S:2][CH:3]=N)[OH:1]
product: CCCC(C=[S:2])=[O:1].N=[CH2:3]
bonds: broken O1-H4, S2-C3; formed C3-H4
barrier: 265 kJ/mol
reaction energy: +117 kJ/mol

reactant: CCC/C(O)=C/[S:1][CH:2]=[NH:3]
product: CCC/C(O)=C/[SH:1].[CH:2]#[N:3]
bonds: broken S1-C2, N3-H4; formed S1-H4
barrier: 286 kJ/mol
reaction energy: +55 kJ/mol